Computed reactions and barriers (gas phase, electronic energies; products apart)

N[S:3][CH2:2]C#[CH:1] → N[S:3][CH:1]=C=[CH2:2] ([1,3] shift of a group): broken C2–S3; formed C1–S3; reaction energy -11 ± 1 kJ/mol; barrier 175 ± 3 kJ/mol

C(#[CH:1])[CH2:2][S:3][NH2:4] → C(=[CH2:1])=[CH2:2].[S:3]=[NH:4] (fragmentation): broken C2–S3, N4–H5; formed C1–H5; reaction energy 159 ± 8 kJ/mol; barrier 180 ± 2 kJ/mol

[CH:1]#[C:2][CH2:3][S:4][NH2:5] → [CH:1](=[CH:2]/[CH:3]=[S:4])/[NH2:5] (rearrangement): broken C3–H6, S4–N5; formed C1–N5, C2–H6; reaction energy -157 ± 1 kJ/mol; barrier 304 ± 2 kJ/mol

---

CC(=O)[N:1](/C(C)=C(/Cl)[NH2:3])[SH:2] → CC(=O)/[N:1]=C(\C)C(Cl)=[NH:3].[SH2:2] (loss of hydrogen sulfide): broken N1–S2, N3–H4; formed S2–H4; reaction energy 24 ± 3 kJ/mol; barrier 143 ± 9 kJ/mol

C/C(=C(\Cl)[NH2:3])N(S)[C:1](C)=[O:2] → CC1=C(Cl)[NH:3][C:1](C)([OH:2])N1S (rearrangement): broken N3–H4; formed C1–N3, O2–H4; reaction energy 26 ± 3 kJ/mol; barrier 174 ± 3 kJ/mol

CC(=O)N(S)/C(C)=[C:1](\[NH2:2])[Cl:3] → CC(=O)N(S)C(C)=[C:1]=[NH:2].[ClH:3] (loss of hydrogen chloride): broken C1–Cl3, N2–H4; formed Cl3–H4; reaction energy 120 ± 3 kJ/mol; barrier 187 ± 3 kJ/mol

CC(=O)[N:1](/C(C)=C(/Cl)[NH2:3])[SH:2] → CC(=O)/[N:1]=C(/C)C(Cl)=[NH:3].[SH2:2] (loss of hydrogen sulfide): broken N1–S2, N3–H4; formed S2–H4; reaction energy 31 ± 3 kJ/mol; barrier 250 ± 3 kJ/mol

C/C(=C(/N)Cl)N(S)C([CH3:1])=[O:2] → C/C(=C(/N)Cl)N(S)C(=[CH2:1])[OH:2] ([1,3] hydrogen shift): broken C1–H3; formed O2–H3; reaction energy 102 ± 3 kJ/mol; barrier 297 ± 3 kJ/mol